Computed reactions, easiest found (gas phase, no zero-point energy; ±3 kJ/mol)

**CC(=O)C/C=C\B(O)O**
- C[C@H]1C=C[C@@H](O)B(O)O1: activation energy 214 kJ/mol, energy change 39 kJ/mol
- CC(=O)/C=C\CB(O)O: activation energy 238 kJ/mol, energy change -25 kJ/mol
- C=C1CCC(O)B(O)O1: activation energy 306 kJ/mol, energy change 36 kJ/mol
- C/C(O)=C/C=C\B(O)O: activation energy 307 kJ/mol, energy change 20 kJ/mol